[R]CC=N with nitrone (addition): calculated barriers for 6 substituents R (gas phase, no zero-point energy; relative to separate molecules; lowest routes found; machine-learned potential, ±0.6 kcal/mol)

R = chloro: C=[N+](C)[O-].N=CCCl → CN(O)CC(=N)CCl

barrier relative to R = H, reaction energy (kcal/mol)
methoxy: -1.9, -26.2
chloro: -0.3, -24.0
H: 0.0, -24.8
silyl: 0.3, -24.8
methoxymethyl: 0.4, -23.2
hydroxy: 1.5, -24.0
(R = H: 37.8 kcal/mol)